Loss of methane, calculated barrier and reaction energy (electronic energies, gas phase; products apart, ions in contact; closed-shell steps only)

(barrier, reaction energy; kJ/mol)
C/C=N/C(=N/C)C(C)C | C.C=NC(=C/C)/N=C/C | 334 ± 3 | 93 ± 3
C/[S+]=C/O | C.OC#[S+] | 363 ± 8 | 97 ± 1
COC(=O)CC(C)OC(=O)CNC(C)=O | C.COC(=O)CC(C)OC(=O)CN=C=O | 372 ± 4 | 72 ± 4
COCC(=O)OC(C)CCN | C.CC(CCN)OC(=O)C=O | 374 ± 9 | 15 ± 3
CC(C)(CCl)CCN | C.C/C(=C\CN)CCl | 381 ± 9 | 84 ± 2
CC1CSN(N)CN1 | C.NN1CN=CCS1 | 382 ± 9 | 89 ± 2